Loss of hydrogen sulfide, calculated (electronic energies, gas phase; products apart; closed-shell steps only; ±0.6 kcal/mol)

reaction energy, barrier in kcal/mol
- C=NC(C)C(=C)NCS → C=NC(=C)C(C)N=C.S: 21.8, 48.2
- CC(SS)C(C)(C)S → CC(C)=C(C)SS.S: 18.0, 65.2
- C[C@H](N=C=O)[C@](C)(S)CPS → C/C(=C\PS)C(C)N=C=O.S: 20.8, 66.6
- C/C=C/C(=N)S → C/C=C/C#N.S: 6.2, 53.7
- C=C(S)[SiH2][C@]1(CN)C[C@@H]1Cl → C#C[SiH2][C@]1(CN)C[C@@H]1Cl.S: 29.7, 79.7
- COP(C)[SiH2]C(C)S → C/C=[SiH]/P(C)OC.S: 38.1, 73.8